Easiest reactions found, calculated (gas phase, electronic energies; reactants and products apart)

Cc1ccc(CO)cc1.Cl
* C[C@]1(Cl)C=C[C@H](CO)C=C1, energy change 15.3 ± 0.7 kcal/mol, barrier 43.6 ± 0.8 kcal/mol
* CC1(Cl)C=CC(CO)=CC1, energy change 13.3 ± 0.7 kcal/mol, barrier 44.9 ± 0.8 kcal/mol
* CC1=C[C@@H](Cl)[C@H](CO)C=C1, energy change 14.1 ± 0.7 kcal/mol, barrier 47.0 ± 0.7 kcal/mol
* C[C@@H]1C=CC(CO)=C[C@H]1Cl, energy change 15.0 ± 0.7 kcal/mol, barrier 48.4 ± 0.8 kcal/mol
* CC1=CCC(Cl)(CO)C=C1, energy change 11.6 ± 0.7 kcal/mol, barrier 51.8 ± 0.8 kcal/mol

* * *

CC(=O)CC(=S)OCC(=O)O
* CC(=O)CC1(S)OCC(=O)O1, energy change 0.8 ± 0.8 kcal/mol, barrier 45.5 ± 0.8 kcal/mol
* CC(=O)/C=C1\OCC(O)(O)S1, energy change 14.9 ± 0.8 kcal/mol, barrier 50.4 ± 0.8 kcal/mol
* C=C(O)OSC(=O)CC(C)=O, energy change 26.8 ± 0.8 kcal/mol, barrier 57.0 ± 2.2 kcal/mol
* CC(=O)/C=C(\S)OCC(=O)O, energy change 7.5 ± 0.8 kcal/mol, barrier 58.5 ± 0.8 kcal/mol
* C=C(O)CC(=S)OCC(=O)O, energy change 8.3 ± 0.8 kcal/mol, barrier 67.7 ± 0.8 kcal/mol
* CC(=O)C=C=S.O=C(O)CO, energy change 23.3 ± 0.8 kcal/mol, barrier 69.8 ± 0.8 kcal/mol
* COC(=S)CC(C)=O.O=C=O, energy change -8.8 ± 0.8 kcal/mol, barrier 75.6 ± 0.8 kcal/mol
* CC(=O)CC([S-])/[O+]=C\C(=O)O, energy change 62.4 ± 2.1 kcal/mol, barrier 79.6 ± 2.1 kcal/mol
* CC(=O)CC1OCC(=O)OS1, energy change 21.7 ± 0.8 kcal/mol, barrier 79.7 ± 0.8 kcal/mol

* * *

C#[N+][O-].C=C(C)CO
* C=C(C)CO/C=N\O, energy change -27.1 ± 0.6 kcal/mol, barrier 26.7 ± 0.6 kcal/mol
* C=C(C)CO.[C-]#[N+]O, energy change 14.7 ± 0.6 kcal/mol, barrier 38.7 ± 0.6 kcal/mol

* * *

CCOC(C)(C#CCl)NC
* CC=O.CNC(C)=C=CCl, energy change -4.5 ± 0.7 kcal/mol, barrier 40.3 ± 0.7 kcal/mol
* C/N=C(\C)C#CCl.CCO, energy change 13.0 ± 0.7 kcal/mol, barrier 50.1 ± 0.7 kcal/mol